Reactions found by calculation (electronic energies, gas phase; reactants and products apart; from a machine-learned potential)

NC(=O)[C:4]#C[CH3:3].O/[C:1](F)=[CH:2]\P → NC(=O)[C:4](=C=[CH2:3])[C@@H:2](P)[C@H:1](O)F (addition): broken C3-H5; formed C1-H5, C2-C4; Ea = 36.9 ± 0.8 kcal/mol, reaction energy -24.1 ± 0.8 kcal/mol

C[C:3]#[C:4][C:5](N)=[O:6].F/C([OH:1])=[CH:2]/P → C/[CH:3]=[C:4]1/[C@:5](N)([C@@H:2](P)C(F)=[O:1])[O:6]1 (two become one): broken O1-H7; formed C2-C5, H7-C3, C4-O6; Ea = 58.1 ± 0.8 kcal/mol, reaction energy -12.3 ± 0.8 kcal/mol


C[C:3]#[C:2]NC(C(=O)[OH:1])C(F)(F)F → C/[CH:3]=[C:2]1\NC(C(F)(F)F)C(=O)[O:1]1 (rearrangement): broken O1-H4; formed O1-C2, C3-H4; Ea = 35.9 ± 0.8 kcal/mol, reaction energy -27.3 ± 0.8 kcal/mol

C[C:4]#C[NH:1]C(C(F)(F)F)[C:2](O)=[O:3] → C[C:4]1=C=[N:1]C(C(F)(F)F)[C:2]1(O)[OH:3] (rearrangement): broken N1-H5; formed C2-C4, O3-H5; Ea = 66.1 ± 0.8 kcal/mol, reaction energy 46.3 ± 2.2 kcal/mol

CC#C[NH:1][CH:2](C(F)(F)F)[C:3](=O)[OH:4] → CC#C/[N:1]=[CH:2]\C(F)(F)F.[O+]#[C-:3].[OH2:4] (fragmentation): broken N1-H5, C2-C3, C3-O4; formed O4-H5; Ea = 69.2 ± 0.8 kcal/mol, reaction energy 34.4 ± 0.8 kcal/mol

CC#CN[CH:1](C(O)=[O:2])C(F)(F)F → CC#CN[C:1](=C(O)[OH:2])C(F)(F)F ([1,3] hydrogen shift): broken C1-H3; formed O2-H3; Ea = 73.3 ± 0.8 kcal/mol, reaction energy 20.1 ± 0.8 kcal/mol

C[C:2]#C[NH:1]C(C(=O)O)C(F)(F)F → C[CH:2]=C=[N:1]C(C(=O)O)C(F)(F)F (rearrangement): broken N1-H3; formed C2-H3; Ea = 75.7 ± 0.8 kcal/mol, reaction energy -9.4 ± 0.8 kcal/mol